Calculated reactions, lowest barriers found (electronic energies, gas phase; products apart; ±0.8 kcal/mol)

Reactions of CCN(S)CC(Cl)(OC)OC

| product | barrier (kcal/mol) | reaction energy (kcal/mol) |
|---|---|---|
| CC[NH+]([S-])CC(Cl)(OC)OC | 41.7 | 4.8 |
| CCN(S)/C=C(\Cl)OC.CO | 76.4 | 25.3 |